Retro-[4+2] cycloaddition, calculated barrier (gas phase, electronic energies; closed-shell steps only; machine-learned potential, ±0.6 kcal/mol)

(barrier; kcal/mol)
FC1=C=NCN=C1 → C#N.C=NC#CF: 38.7
CC1=C=CSC(Br)C1 → C=CBr.CC#CC=S: 41.2
C=C(C)C1=C(Cl)OCNN1C → C=C(C)/C(=N\C)C(=O)Cl.C=N: 31.1
CC12N=C1CCO2 → C=C1N=C1C.C=O: 33.7
COC1(C)OCSN=C1C → C=O.CO/C(C)=C(\C)N=S: 48.3
CCC1=CCCOC1C → C=C/C(=C\C)CC.C=O: 59.8
Cc1nn(C)[nH]s[nH]1 → C/N=N/C(C)=N.N=S: 24.7
C=NC1=CCCCC1=S → C=C.C=CC(=C=S)N=C: 74.8
CCC1CCN=CN1 → C=CCC.C=NC=N: 61.0
C=C1C(F)=NCOC1F → C=C=C(F)N=C.O=CF: 77.1